Loss of carbon dioxide, calculated (electronic energies, gas phase; products apart; closed-shell steps only; from a machine-learned potential)

(reaction energy; kJ/mol)
C#CCCC(=O)OC(=O)C[N+](=O)[O-] | C#CCCC(=O)O[N+](=C)[O-].O=C=O | -9 ± 4
COCCC(=O)OC(=O)CCC(=O)O | CCC(=O)OC(=O)CCOC.O=C=O | -17 ± 2
CC(=O)OC(=O)CN | CC(=O)CN.O=C=O | -32 ± 2
CCC(=O)OC(=O)CS(C)(=O)=O | C=S(C)(=O)OC(=O)CC.O=C=O | +126 ± 4
CC(=O)OC(=O)CC1CO1 | CC(=O)CC1CO1.O=C=O | -33 ± 2
O=C(C[SiH3])OC(=O)C[N+](=O)[O-] | C=[N+]([O-])OC(=O)C[SiH3].O=C=O | 0 ± 3
NCC(=O)OC(=O)CC(=O)O | CC(=O)OC(=O)CN.O=C=O | -41 ± 3
CC(=O)OC(=O)CB(O)O | CC(=O)CB(O)O.O=C=O | -47 ± 3
O=C1OCC(Cl)O1 | O=C=O.O=CCCl | -16 ± 2
CCCC(=O)OC(=O)C[N+](=O)[O-] | C=[N+]([O-])OC(=O)CCC.O=C=O | -7 ± 4
CP(C)CC(=O)OC(=O)CC(=O)O | C=C(O)OC(=O)CP(C)C.O=C=O | +32 ± 4
O=C(CCCl)OC(=O)CCCO | O=C(CCCl)CCCO.O=C=O | -33 ± 4